Lowest calculated barriers found (gas phase, electronic energies; reactants and products apart; closed-shell steps only; from a machine-learned potential)

reaction, barrier, reaction energy (kcal/mol)
CC1OCCNC(=S)C1=S>>CC1OCCN=C(S)C1=S,37 ± 1,9 ± 1
CC1OCCNC(=S)C1=S>>C/C=C(/S)C(=S)NCC=O,47 ± 1,-4 ± 1
CC1OCCNC(=S)C1=S>>CC1=C(S)C(=S)NCCO1,56 ± 1,-4 ± 1
CC1OCCNC(=S)C1=S>>C=CC(=S)C(=S)NCCO,67 ± 1,4 ± 1
CC1OCCNC(=S)C1=S>>C=COC(C)C(=S)C(=N)S,69 ± 1,19 ± 1
CC1OCCNC(=S)C1=S>>CC(OCC=N)C(S)=C=S,74 ± 1,29 ± 1
CC1OCCNC(=S)C1=S>>C=NC(=S)C(=S)C(C)OC,107 ± 1,28 ± 1
CCC=C=S.CCCC(F)Cl>>CCC[C@H](Cl)[C@@H](CC)C(F)=S,66 ± 2,-31 ± 1
CCC=C=S.CCCC(F)Cl>>CC/C=C/Cl.CCC#CS.F,66 ± 1,27 ± 1
C/C=N/C#CC(C)SC>>C=S.CC=C=C/N=C/C,44 ± 1,24 ± 1
C/C=N/C#CC(C)SC>>C[C@H]1CS[C@@H](C)C=C=N1,91 ± 1,-14 ± 1
CC(=S)C1=NCC1>>C=NC(=C)C(C)=S,36 ± 1,0 ± 1
CC(=S)C1=NCC1>>C=C1SC12CCN2,49 ± 1,16 ± 1
CC(=S)C1=NCC1>>C=C.CC(=S)C#N,55 ± 2,8 ± 1
CC(=S)C1=NCC1>>C=C(S)C1=NCC1,62 ± 1,7 ± 1
CC(=S)C1=NCC1>>C/C(S)=C1/CC=N1,66 ± 1,7 ± 1